Isomers by computed energy, kJ/mol (gas phase, no zero-point energy; best shapes found)

C=C(C)SC(CC)/C(F)=N/N  0
CC/C=C(\F)N(N)CC(C)=S  60 ± 3
C=C(C)S/C(CC)=C(\F)NN  60 ± 3

CC(=O)/C(=C\N)OCF  0
CC1=C(C(N)F)OCO1  12 ± 3
CC1=[O+][CH-]O[C@@H]1[C@@H](N)F  207 ± 9

NCN(/C=P/N)C(CBr)[SiH2]O  0
NCN(/C=P\N)C(CBr)[SiH2]O  9 ± 3
NP[C@@H]1NCN1[C@@H](CBr)[SiH2]O  69 ± 3
N[PH]1=CNCN1C(CBr)[SiH2]O  73 ± 3
N[P-]C1NC[NH+]1C(CBr)[SiH2]O  273 ± 3

C=C1OCO/C1=C/C  0
C=C(C#CC)OCO  97 ± 1
C=C=C=C(C)OCO  117 ± 1

O=C=C(Br)C(=O)F  0
O=C=C(F)C(=O)Br  69 ± 2
O=C1OC(Br)=C1F  152 ± 2

COc1ccc(CC(=N)C(F)(F)F)cc1  0
COc1ccc([C@@H]2N[C@@H]2C(F)(F)F)cc1  65 ± 4
COC1=CC=C2CC(C(F)(F)F)=NC2C1  69 ± 4